Lowest calculated barriers found (gas phase, no zero-point energy; products apart, ions in contact)

CC(C)/C(N)=C/CCBr
  CC(C)C(=[NH2+])C1CC1.[Br-]   reaction energy +9 ± 1 kcal/mol; barrier 38 ± 1 kcal/mol  (loss of bromide)
  C=CC(=N)C(C)C.CBr   reaction energy +22 ± 1 kcal/mol; barrier 64 ± 1 kcal/mol  (loss of bromomethane)
  C=C(N)C(C)C.C=CBr   reaction energy +29 ± 1 kcal/mol; barrier 76 ± 1 kcal/mol
  CC(C)=C([NH3+])[CH-]CCBr   reaction energy +64 ± 1 kcal/mol; barrier 78 ± 1 kcal/mol  ([1,3] hydrogen shift)
  CC(C)C#CCCBr.N   reaction energy +31 ± 1 kcal/mol; barrier 114 ± 1 kcal/mol  (loss of ammonia)

CSC1CNC(=S)N1O
  CSC1CN=C(S)N1O   reaction energy +14 ± 1 kcal/mol; barrier 46 ± 1 kcal/mol  ([1,3] hydrogen shift)
  CSC1CNC(=S)[NH+]1[O-]   reaction energy +29 ± 1 kcal/mol; barrier 57 ± 1 kcal/mol  ([1,2] hydrogen shift)
  CSC1=NC(=S)NC1.O   reaction energy -28 ± 1 kcal/mol; barrier 66 ± 1 kcal/mol  (loss of water)
  CS[C@@H]1C[NH2+][C@]2([S-])ON12   reaction energy +46 ± 1 kcal/mol; barrier 67 ± 1 kcal/mol
  CS/C=C/N/C(S)=N/O   reaction energy +20 ± 1 kcal/mol; barrier 68 ± 1 kcal/mol
  C/[S+]=C/CN/C([S-])=N\O   reaction energy +66 ± 2 kcal/mol; barrier 75 ± 2 kcal/mol  (ring opening)
  CSC1CN=C([S-])[NH+]1O   reaction energy +22 ± 1 kcal/mol; barrier 84 ± 1 kcal/mol  (hydrogen shift)